Isomers, calculated energies in kJ/mol (gas phase, electronic energies; best shapes found; ±3 kJ/mol)

O/N=C1\C=C(Cl)CCC1  0
O=NC1C=C(Cl)CCC1  91
ON1[C@@H]2C(Cl)=CCC[C@@H]21  119